Calculated reactions, lowest barriers found (electronic energies, gas phase; products apart; ±0.6 kcal/mol)

From O=C1CCC1(Br)SF

| product | reaction energy (kcal/mol) | barrier (kcal/mol) | kind |
|---|---|---|---|
| O=C(F)CCC(=S)Br | -36.4 | 35.2 |  |
| C=C.O=C=C(Br)SF | 42.0 | 48.0 | retro-[2+2] cycloaddition |
| Br.O=C1CC=C1SF | 19.4 | 48.5 | loss of hydrogen bromide |
| C=C(Br)SF.C=C=O | 24.2 | 56.5 | retro-[2+2] cycloaddition |

From CCC1=COCNS1

| product | reaction energy (kcal/mol) | barrier (kcal/mol) | kind |
|---|---|---|---|
| C=N.CCC(=S)C=O | 18.2 | 33.0 | retro-[4+2] cycloaddition |
| C=NSC(C=O)CC | 5.1 | 51.4 |  |
| CCC(=S)COC=N | -2.6 | 74.4 |  |